Computed reactions, easiest found (gas phase, electronic energies; products apart; closed-shell steps only; ±3 kJ/mol)

CN(O)C1SNOC1=O
  CN=O.OC1=CSNO1   reaction energy +192 kJ/mol   Ea = 241 kJ/mol
  C=NC1SNOC1=O.O   reaction energy -88 kJ/mol   Ea = 255 kJ/mol  (loss of water)
  C/N=c1/s[nH]oc1=O.O   reaction energy -82 kJ/mol   Ea = 256 kJ/mol  (loss of water)
  C=NO.OC1=CSNO1   reaction energy +138 kJ/mol   Ea = 272 kJ/mol
  CN1O[C@]2(O)ONS[C@@H]12   reaction energy +234 kJ/mol   Ea = 292 kJ/mol
  CN(O)C(C=O)SN=O   reaction energy +85 kJ/mol   Ea = 346 kJ/mol
  CN(O)C1=C(O)ONS1   reaction energy +100 kJ/mol   Ea = 355 kJ/mol  ([1,3] hydrogen shift)